Calculated reactions, lowest barriers found (electronic energies, gas phase; products apart; closed-shell steps only; from a machine-learned potential)

product, barrier, reaction energy (kcal/mol)

**B[C@@](C)(CC)[C@@H](O)CCC**
CB[C@H](CC)[C@@H](O)CCC	41.2 ± 0.7	-12.6 ± 0.7
BC(C)CC.CCCC=O	83.9 ± 0.8	+13.5 ± 0.7

* * *

**CCC1OCN(C)O1**
C=[N+](C)[O-].CCC=O	27.4 ± 0.6	+19.6 ± 0.6
C=NCOC(O)CC	56.0 ± 2.1	-25.2 ± 0.6

* * *

**CC1(C)NC(C=S)=CC1O**
CC1(C)[NH+]=C(C=S)CC1[O-]	57.5 ± 2.1	+38.8 ± 2.1
C=C(C)C(O)/C=C(\N)C=S	72.7 ± 0.7	+13.8 ± 0.7
CC1(C)[C@@H](O)[C@@H]1C(=N)C=S	78.3 ± 2.1	+23.4 ± 0.7
C[C@@]12C[C@@H](/C(=C\S)N1)[C@H]2O	81.4 ± 0.7	+16.4 ± 0.7
CC1(C)N[C@@H](C=S)[C@@H]2O[C@@H]21	81.7 ± 0.7	+20.6 ± 0.7
CC(C)N/C(C=S)=C\C=O	93.4 ± 0.7	+6.0 ± 0.7

* * *

**O=C[C@@H]1[C@H](F)O[C@@]1(Cl)N=O**
O=C/C=C\F.O=NC(=O)Cl	51.0 ± 0.7	+7.8 ± 0.7
O=C/C=C(\Cl)N=O.O=CF	56.7 ± 2.1	-4.6 ± 0.7
O=C=CC(F)O/C(Cl)=N/O	62.8 ± 0.7	-18.5 ± 0.7